Retro-[4+2] cycloaddition: 6 computed examples (gas phase, no zero-point energy; products apart; closed-shell steps only; from a machine-learned potential, ±3 kJ/mol)

(barrier, reaction energy; kJ/mol)
C[C@@H]1OCC=N[C@@H]1O>>C=C/N=C\O.CC=O  243  +69
CC1C=C(CCF)OCC1>>C/C=C/C(=O)CCF.C=C  233  +114
SC1ONC2=C(CC2)O1>>N=C1CCC1=O.O=CS  47  -185
O=C=C1CN=C(S)SC1>>C=C=C=O.C=NC(=S)S  232  +233
CCN1CC=CCC1>>C=CC=C.C=NCC  249  +141
COC1=CCC(C)C(C)(C)O1>>C=CC(=O)OC.CC=C(C)C  174  +57